Loss of ethylene: 12 computed examples (gas phase, no zero-point energy; products apart, ions in contact; closed-shell steps only; from a machine-learned potential)

(reaction energy, barrier; eV)
CCC1(C#N)CNCO1 | C=C.N=C=C1CNCO1 | 2.61 ± 0.03 | 3.41 ± 0.03
C=CC(F)(CC)OCC | C/C=C(\F)OCC.C=C | 1.26 ± 0.03 | 2.82 ± 0.03
CCC=[OH+] | C=C.C=[OH+] | 1.41 ± 0.01 | 1.67 ± 0.01
CCOC(=N)N=C=CON | C=C.NOC=C=NC(N)=O | 0.20 ± 0.03 | 2.08 ± 0.03
CCC(C)=[OH+] | C=C.CC=[OH+] | 1.67 ± 0.01 | 2.11 ± 0.01
C/C=C(/OCC)SNC | C/C=C(/O)SNC.C=C | 0.67 ± 0.03 | 3.00 ± 0.03
CCCC=[OH+] | C=C.C=C[OH2+] | 1.53 ± 0.01 | 2.00 ± 0.01
CCC(F)(C#N)[SiH](C)C | C=C.C[SiH](C)C(F)=C=N | 2.38 ± 0.03 | 3.08 ± 0.03
C=C[C@]1(OC)N=NC[C@H]1CO | C=C.COC1=NN=CC1CO | 0.47 ± 0.03 | 2.73 ± 0.03
CCC(C)C(C)=C=NC | C/C=C(C)/C=N\C.C=C | 0.96 ± 0.03 | 2.56 ± 0.03
CC/N=C(/C=C/F)C(C)S | C=C.CC(S)C(=N)/C=C/F | 0.83 ± 0.03 | 2.79 ± 0.03
CC/C=N/C(CC)OC=O | C=C.CCC/N=C\OC=O | 1.30 ± 0.03 | 2.68 ± 0.03